Addition, calculated (gas phase, no zero-point energy; relative to separate molecules; closed-shell steps only; ±0.8 kcal/mol)

(barrier, reaction energy; kcal/mol)
B[C@H]1O[C@@H]1CC.C=C([SiH3])C=O | CC[C@H]1O[C@@H]1B[C@](C)([SiH3])C=O | -2.8 | -36.9
NC(=O)n1cnc(=O)s1.O=C(O)Br | NC(=O)N1C=NC(O)(OC(=O)Br)S1 | 15.8 | 7.7
C=C1NCN1C.CCC#CNS | CCC#CN(S)C1(C)NCN1C | 16.9 | -20.7
CC(O)C#CCl.CNCOSN | CC(O)/[C-]=C(/Cl)[NH+](C)COSN | 23.6 | 20.1
C=CO.O=C(O)CO[N+](=O)[O-] | O=CCC(O)(O)CO[N+](=O)[O-] | 24.0 | -11.6
CS/C(N)=N/N.CSC(N)C#N | CS[C@H](N)C(=N)[C@@](N)(N=N)SC | 36.5 | 5.7
C#N.CC(=O)CO[N+](=O)[O-] | C/C(=C/O[N+](=O)[O-])OC=N | 41.4 | 4.4
N#CC(=O)C=O.N/N=C/C(N)=O | N=C(/C=N/N)OC(=N)C(=O)C=O | 46.6 | 5.1
BO.CCO[N+](=O)[O-] | BO[N+]([O-])(O)OCC | 48.8 | 39.6
O.O=C(O)CO[N+](=O)[O-] | O=C(O)CO[N+]([O-])(O)O | 57.3 | 34.5